Calculated reactions, lowest barriers found (gas phase, no zero-point energy; relative to separate molecules; products apart, ions in contact; closed-shell steps only; machine-learned potential)

**C[C@@]1(N)[C@H](F)[C@@]1(F)C=O**
- C=C(N)C(F)/C(F)=C\O: ΔE = -13 ± 3 kJ/mol, Ea = 83 ± 3 kJ/mol
- C/C(N)=C(F)\C(F)=C/O: ΔE = -41 ± 3 kJ/mol, Ea = 117 ± 3 kJ/mol
- C[C@@H](N)[C@H](F)C(F)=C=O: ΔE = +1 ± 3 kJ/mol, Ea = 302 ± 3 kJ/mol

**C=C1OC=CSCS1**
- C#CSCS/C=C\O: ΔE = +76 ± 2 kJ/mol, Ea = 263 ± 3 kJ/mol
- C=C1SCSC1C=O: ΔE = -83 ± 2 kJ/mol, Ea = 293 ± 9 kJ/mol  ([1,3] shift of a group)

**COC(CO)OCCl**
- C=O.COC(Cl)CO: ΔE = +60 ± 2 kJ/mol, Ea = 184 ± 2 kJ/mol  (loss of formaldehyde)
- Cl.OCC1OCCO1: ΔE = +4 ± 2 kJ/mol, Ea = 274 ± 3 kJ/mol  (loss of hydrogen chloride)
- CO.O/C=C/OCCl: ΔE = +118 ± 2 kJ/mol, Ea = 331 ± 2 kJ/mol  (loss of methanol)
- C=C(OC)OCCl.O: ΔE = +61 ± 2 kJ/mol, Ea = 345 ± 2 kJ/mol  (loss of water)
- COC(O)COCCl: ΔE = 0 ± 2 kJ/mol, Ea = 370 ± 2 kJ/mol
- COCC(O)OCCl: ΔE = -1 ± 2 kJ/mol, Ea = 374 ± 2 kJ/mol

**N#CSSC1=NNC1**
- C=C(N=N)SSC#N: ΔE = -30 ± 2 kJ/mol, Ea = 130 ± 2 kJ/mol  (ring opening)
- S=C=NN1NCC1=S: ΔE = +69 ± 2 kJ/mol, Ea = 149 ± 2 kJ/mol  ([3,3] sigmatropic shift)
- N=C1SSC2=CNN12: ΔE = +39 ± 2 kJ/mol, Ea = 297 ± 2 kJ/mol

**O=C1PC2=C1OCCC2**
- O=C=C1OCCCC1=P: ΔE = +82 ± 3 kJ/mol, Ea = 101 ± 3 kJ/mol  (ring opening)
- C=C.C=C1PC(=O)C1=O: ΔE = +144 ± 3 kJ/mol, Ea = 232 ± 3 kJ/mol  (retro-[4+2] cycloaddition)
- O=C1P2[C@@H]3CCCO[C@@]132: ΔE = +32 ± 3 kJ/mol, Ea = 258 ± 9 kJ/mol
- C=CCC1PC(=O)C1=O: ΔE = +37 ± 3 kJ/mol, Ea = 300 ± 3 kJ/mol
- O=C=C1OCCC=C1P: ΔE = +73 ± 3 kJ/mol, Ea = 329 ± 3 kJ/mol

**N=C(N)CN.O=C1CC1(F)F**
- NCC(N)=[NH2+].[O-]C1=CC1(F)F: ΔE = -23 ± 3 kJ/mol, Ea = 49 ± 3 kJ/mol  (hydrogen transfer between molecules)

**CC[C@@H](O)[C@H](C)CCCl**
- C=C[C@@H](C)[C@H](O)CC.Cl: ΔE = +76 ± 3 kJ/mol, Ea = 264 ± 3 kJ/mol  (loss of hydrogen chloride)
- C/C=C\C(C)CCCl.O: ΔE = +61 ± 3 kJ/mol, Ea = 310 ± 3 kJ/mol  (loss of water)
- CC/C=C(/C)CCCl.O: ΔE = +50 ± 3 kJ/mol, Ea = 316 ± 3 kJ/mol  (loss of water)
- CC.CC(C=O)CCCl: ΔE = +59 ± 3 kJ/mol, Ea = 375 ± 3 kJ/mol  (loss of ethane)
- CCC=O.CCCCCl: ΔE = +56 ± 3 kJ/mol, Ea = 386 ± 3 kJ/mol
- CCCC(C)(O)CCCl: ΔE = -7 ± 3 kJ/mol, Ea = 395 ± 3 kJ/mol

**C/C=C(\C)C(C)(O)S**
- C/C=C(\C)C(C)=S.O: ΔE = +28 ± 2 kJ/mol, Ea = 167 ± 2 kJ/mol  (loss of water)
- C/C=C(\C)C(C)=O.S: ΔE = +19 ± 2 kJ/mol, Ea = 167 ± 2 kJ/mol  (loss of hydrogen sulfide)
- CC[C@@]1(C)S[C@]1(C)O: ΔE = -20 ± 2 kJ/mol, Ea = 216 ± 3 kJ/mol
- C=C(O)/C(C)=C/C.S: ΔE = +69 ± 2 kJ/mol, Ea = 239 ± 2 kJ/mol  (loss of hydrogen sulfide)
- C/C=C\C.CC(O)=S: ΔE = +36 ± 2 kJ/mol, Ea = 285 ± 2 kJ/mol
- CC[C@@]1(C)O[C@]1(C)S: ΔE = +41 ± 2 kJ/mol, Ea = 289 ± 2 kJ/mol
- C/C=C\C.CC(=O)S: ΔE = +28 ± 2 kJ/mol, Ea = 349 ± 2 kJ/mol